Calculated reactions, lowest barriers found (electronic energies, gas phase; reactants and products apart; closed-shell steps only; machine-learned potential)

reaction, barrier, reaction energy (kcal/mol)
C=C(O)CC=S.CC(C#N)N=S -> C=C(O)/C=C/SSNC(C)C#N | 0.4 ± 0.8 | -45.1 ± 0.8
C=C(O)CC=S.CC(C#N)N=S -> C=C(O)/C=C/S/N=C/C(C)N=S | 34.8 ± 2.2 | -3.5 ± 2.2
C=C/C(CCF)=[O+]\C(C)=O -> CC1=[O+]CC=C(CCF)O1 | 12.9 ± 0.7 | -10.2 ± 0.7
C/C=C/C(O)(O)OC -> C/C=C/C(=O)OC.O | 35.7 ± 0.3 | -7.6 ± 0.3
C/C=C/C(O)(O)OC -> C=O.CCC=C(O)O | 54.0 ± 0.3 | 18.8 ± 0.3
C/C=C/C(O)(O)OC -> C=CC.COC(=O)O | 76.4 ± 0.3 | -6.0 ± 0.3
CC(N)(O)OC(N)N -> CC(N)=O.NC(N)O | 33.9 ± 0.6 | -1.6 ± 0.6
CC(N)(O)OC(N)N -> CC(N)(O)O.N=CN | 35.1 ± 0.6 | 9.8 ± 0.6
CC(N)(O)OC(N)N -> CC(=O)OC(N)N.N | 36.7 ± 0.6 | -3.3 ± 0.6
CC(N)(O)OC(N)N -> CC(=N)O.NC(N)O | 48.0 ± 0.6 | 8.9 ± 0.6
CC(N)(O)OC(N)N -> CC(=N)OC(N)N.O | 48.7 ± 0.6 | 7.6 ± 0.6
CS/C(C[SiH3])=C(/C)OP -> C/[S+]=C(/C[SiH3])C(C)O[PH-] | 48.4 ± 2.1 | 34.9 ± 2.1
CS/C(C[SiH3])=C(/C)OP -> CS[C@]1([C@@H](C)OP)C[SiH2]1 | 56.1 ± 0.6 | 9.3 ± 0.7
CS/C(C[SiH3])=C(/C)OP -> C=C(SC)C(C)([SiH3])OP | 56.5 ± 0.6 | 7.6 ± 0.6
CS/C(C[SiH3])=C(/C)OP -> C=C(OP)C(=C)SC.[SiH4] | 66.0 ± 0.6 | 31.6 ± 0.6
CS/C(C[SiH3])=C(/C)OP -> CC(=C=C[SiH3])OP.CS | 74.3 ± 0.6 | 34.5 ± 0.6
CS/C(C[SiH3])=C(/C)OP -> C=C=C(C[SiH3])SC.OP | 81.5 ± 0.6 | 29.4 ± 0.6
CC#C[C@]1([SiH3])CC[C@@]1(C)C=O -> CC#C[C@]12CC[C@@]1(C)CO[SiH2]2 | 46.8 ± 0.8 | -36.5 ± 0.8
CC#C[C@]1([SiH3])CC[C@@]1(C)C=O -> CC#CC([SiH3])(CC)C(C)=C=O | 110.5 ± 0.8 | 0.7 ± 0.8
C=N[Si@H](ON)[C@H](CN)C(=C)C -> C=C(C)[C@H]1CNCN[Si@@H]1ON | 40.2 ± 0.8 | -17.3 ± 0.8
C=N[Si@H](ON)[C@H](CN)C(=C)C -> C=N.C=N[SiH](C=C(C)C)ON | 47.9 ± 0.8 | 20.3 ± 0.8
C=N[Si@H](ON)[C@H](CN)C(=C)C -> C[C@@H]1CCN=[Si](ON)[C@@H]1CN | 61.3 ± 0.9 | 6.0 ± 0.8
C=N[Si@H](ON)[C@H](CN)C(=C)C -> C=N[Si@@H]1ONC[C@@H](C)[C@H]1CN | 64.7 ± 0.8 | -10.9 ± 0.8
C#CCCCCC(=O)O -> OC1(O)C=C=CCCC1 | 63.2 ± 0.4 | 20.0 ± 0.4
C#CCCCCC(=O)O -> C#CCC=C.C=C(O)O | 72.8 ± 0.4 | 50.8 ± 0.4
C#CCCCCC(=O)O -> C=C1CCCC=C(O)O1 | 73.1 ± 0.4 | 4.8 ± 0.4
C#CCCCCC(=O)O -> C#CCCCC=C(O)O | 78.4 ± 0.4 | 25.7 ± 0.4
C#CCCCCC(=O)O -> C#CCCCC.O=C=O | 78.4 ± 0.4 | -4.6 ± 0.4
C#CCCCCC(=O)O -> C#CCCCC=C=O.O | 79.3 ± 0.4 | 38.2 ± 0.4
C=CCCCC(=O)OC -> COC1=CCCCCO1 | 62.3 ± 0.4 | 18.1 ± 0.4
C=CCCCC(=O)OC -> C=CCCC=C=O.CO | 77.5 ± 0.4 | 42.7 ± 0.4
C=CCCCC(=O)OC -> COC1(O)CC=CCC1 | 82.9 ± 0.5 | 4.0 ± 0.4
C=CCCCC(=O)OC -> COC(=O)C1CCCC1 | 90.9 ± 0.4 | -15.6 ± 0.4
C=CCCCC(=O)OC -> O=C(O)CCCC1CC1 | 92.3 ± 0.4 | -4.3 ± 0.4
BNC(C)(OC)OC -> COC1(C)NBCO1.[H][H] | 57.4 ± 0.6 | 7.9 ± 0.6
BNC(C)(OC)OC -> B/N=C(/C)OC.CO | 58.1 ± 0.6 | 24.6 ± 0.6
BNC(C)(OC)OC -> BNC(=C)OC.CO | 70.9 ± 0.6 | 22.4 ± 0.6
BNC(C)(OC)OC -> BNC.COC(C)=O | 85.4 ± 0.6 | -8.8 ± 0.6
BNC(C)(OC)OC -> BN=C(OC)OC.C | 94.6 ± 0.6 | 18.2 ± 0.6
BNC(C)(OC)OC -> B=[NH+][C-](C)OC.CO | 95.0 ± 0.6 | 94.4 ± 2.1
O=C[C@]1(F)CO[C@@H]1[SiH3] -> C=O.O=C/C(F)=C\[SiH3] | 47.3 ± 0.6 | 1.7 ± 0.6
O=C[C@]1(F)CO[C@@H]1[SiH3] -> F[C@]12CO[SiH2][C@H]1OC2 | 47.8 ± 0.6 | -37.3 ± 0.6
O=C[C@]1(F)CO[C@@H]1[SiH3] -> O=CC1(F)CO[SiH2]C1 | 54.5 ± 0.6 | -62.7 ± 0.6
O=C[C@]1(F)CO[C@@H]1[SiH3] -> O/C=C(/F)COC=[SiH2] | 58.6 ± 0.6 | 24.8 ± 0.6
O=C[C@]1(F)CO[C@@H]1[SiH3] -> O=CC(F)(C=[SiH2])CO | 59.2 ± 0.6 | 0.9 ± 0.6
O=C[C@]1(F)CO[C@@H]1[SiH3] -> C=C(F)C=O.O=C[SiH3] | 59.4 ± 2.1 | 8.6 ± 0.6
O=C[C@]1(F)CO[C@@H]1[SiH3] -> F.O=CC1=C([SiH3])OC1 | 62.8 ± 0.6 | 5.2 ± 0.6
O=C[C@]1(F)CO[C@@H]1[SiH3] -> F.O=CC1=COC1[SiH3] | 64.2 ± 0.6 | 7.2 ± 0.6
NC(=O)CCCOC(F)(F)F -> N=C(O)CCCOC(F)(F)F | 46.2 ± 0.8 | 12.1 ± 0.8
NC(=O)CCCOC(F)(F)F -> N/C(O)=C/CCOC(F)(F)F | 70.1 ± 0.8 | 25.5 ± 0.8
NC(=O)CCCOC(F)(F)F -> N.O=C=CCCOC(F)(F)F | 76.6 ± 0.8 | 40.5 ± 0.8
NC(=O)CCCOC(F)(F)F -> N[C@]1(O)CC[C@H]1OC(F)(F)F | 82.4 ± 0.8 | 27.9 ± 0.8
NC(=O)CCCOC(F)(F)F -> CCCOC(F)(F)F.N=C=O | 86.7 ± 0.8 | 16.9 ± 0.8